Isomers, calculated energies in kJ/mol (electronic energies, gas phase; best shapes found; machine-learned potential, ±3 kJ/mol)

C=c1cnc(=O)/c(=C(/C)O)[nH]1 < C=C1C=NC2=C(N1)C(C)(O)O2 < C=C1CN=C2O[C@@]3(O)C[C@@]23N1
0, 172, 229